Reactions found by calculation (gas phase, no zero-point energy; relative to the pair in contact; products in contact; ±0.8 kcal/mol)

C[O-:2].C[Si](C)(C)c1ccc[cH:1]n1>>C[OH:2].C[Si](C)(C)c1ccc[c-:1]n1
broken C1–H3; formed H3–O2
activation energy 13.7 kcal/mol, energy change 13.2 kcal/mol

C[O-:2].Cc1ccc(-c2c[cH:1]ccn2)cc1>>C[OH:2].Cc1ccc(-c2c[c-:1]ccn2)cc1
broken C1–H3; formed H3–O2
activation energy 4.3 kcal/mol, energy change 3.7 kcal/mol

[OH-:2].c1ccc(-c2scc[cH:1]2)nc1>>[OH2:2].c1ccc(-c2scc[c-:1]2)nc1
broken C1–H3; formed H3–O2
activation energy 5.7 kcal/mol, energy change 3.2 kcal/mol

[OH-:2].c1csc(-c2c[cH:1]ccn2)c1>>[OH2:2].c1csc(-c2c[c-:1]ccn2)c1
broken C1–H3; formed H3–O2
activation energy 9.2 kcal/mol, energy change 6.6 kcal/mol